Computed reactions, easiest found (gas phase, electronic energies; relative to separate molecules; products apart, ions in contact; closed-shell steps only; machine-learned potential)

CC1(O)CNN1.ONC/C=C\Br
  CC1(O)CN[NH+]1/C=C/CNO.[Br-]   Ea = 189 ± 4 kJ/mol, reaction energy -60 ± 4 kJ/mol

CC(C)(Br)OC#C/N=C\O
  CC(C)(Br)OC=C=NC=O   Ea = 117 ± 3 kJ/mol, reaction energy -44 ± 3 kJ/mol
  C=C(C)Br.O=C=C/N=C\O   Ea = 162 ± 3 kJ/mol, reaction energy -20 ± 3 kJ/mol

C#CCC(C)O.C/N=C(\C)C=N
  C=N[C@](C)(C=N)C(=C)C[C@H](C)O   Ea = 148 ± 4 kJ/mol, reaction energy -115 ± 4 kJ/mol

S=C(Cl)C1=CCNC1
  ClC1=C2CNCC2S1   Ea = 158 ± 2 kJ/mol, reaction energy 70 ± 2 kJ/mol
  [S-]/C(Cl)=C1/CC=[NH+]C1   Ea = 184 ± 2 kJ/mol, reaction energy 100 ± 2 kJ/mol
  [S-]/C(Cl)=C1\CC=[NH+]C1   Ea = 193 ± 2 kJ/mol, reaction energy 103 ± 2 kJ/mol
  C=NCC(=C)C(=S)Cl   Ea = 354 ± 2 kJ/mol, reaction energy 63 ± 2 kJ/mol

COC[SiH](O)COC(=O)CN
  CO[Si](C)(O)COC(=O)CN   Ea = 261 ± 3 kJ/mol, reaction energy -209 ± 3 kJ/mol
  C=[Si](O)COC(=O)CN.CO   Ea = 324 ± 3 kJ/mol, reaction energy 146 ± 3 kJ/mol
  C=[Si](O)COC.NCC(=O)O   Ea = 333 ± 3 kJ/mol, reaction energy 139 ± 3 kJ/mol
  COC(=O)CN.COC[SiH]=O   Ea = 336 ± 3 kJ/mol, reaction energy 183 ± 3 kJ/mol
  COC[Si](C)(O)OC(=O)CN   Ea = 342 ± 3 kJ/mol, reaction energy -209 ± 3 kJ/mol
  C.C=O.NC[C-]1OC[Si](O)=[O+]1   Ea = 342 ± 3 kJ/mol, reaction energy 133 ± 3 kJ/mol

O=NC(Br)/C(Cl)=C1/CCC1=O
  O=N/C(Br)=C(/Cl)C1=C(O)CC1   Ea = 134 ± 3 kJ/mol, reaction energy 41 ± 3 kJ/mol
  O=[N+]=C(Br)C(Cl)C1=C([O-])CC1   Ea = 270 ± 9 kJ/mol, reaction energy 135 ± 9 kJ/mol
  Cl.O=NC(Br)=C=C1CCC1=O   Ea = 306 ± 3 kJ/mol, reaction energy 125 ± 3 kJ/mol
  O=C=CC/C=C(\Cl)C(Br)N=O   Ea = 345 ± 3 kJ/mol, reaction energy 26 ± 3 kJ/mol

N=C1N=C(F)C1=C=O
  N=C=NC(F)=C=C=O   Ea = 56 ± 2 kJ/mol, reaction energy -17 ± 2 kJ/mol
  N#CF.N=C=C=C=O   Ea = 177 ± 2 kJ/mol, reaction energy 80 ± 2 kJ/mol

C/N=C(/C)C#C/C(CN)=N/C
  C=NC(C)=C=C/C(CN)=N/C   Ea = 187 ± 3 kJ/mol, reaction energy 19 ± 3 kJ/mol

N#CO[C@H]1[C@H]2ON12
  N#CO/C=N/C=O   Ea = 38 ± 2 kJ/mol, reaction energy -343 ± 2 kJ/mol
  N#COC1[C]N1O   Ea = 291 ± 2 kJ/mol, reaction energy 78 ± 2 kJ/mol

CCOC#CC#CCl
  C=C.O=C=CC#CCl   Ea = 140 ± 2 kJ/mol, reaction energy -32 ± 2 kJ/mol
  C=C.OC#CC#CCl   Ea = 250 ± 2 kJ/mol, reaction energy 84 ± 2 kJ/mol
  CCC(=C=O)C#CCl   Ea = 251 ± 2 kJ/mol, reaction energy -145 ± 2 kJ/mol
  CC1OC1=C=C=CCl   Ea = 340 ± 2 kJ/mol, reaction energy -18 ± 2 kJ/mol

C=C1CC1(F)OC
  C=[O+][C-](F)C(=C)C   Ea = 267 ± 9 kJ/mol, reaction energy 79 ± 9 kJ/mol
  C=C1C=C1OC.F   Ea = 269 ± 2 kJ/mol, reaction energy 115 ± 2 kJ/mol
  C=O.CC1=C(F)C1   Ea = 274 ± 2 kJ/mol, reaction energy 121 ± 2 kJ/mol
  COC1=C(CF)C1   Ea = 281 ± 2 kJ/mol, reaction energy 64 ± 2 kJ/mol
  CO[C@@]12C[C@]1(F)C2   Ea = 309 ± 2 kJ/mol, reaction energy 87 ± 2 kJ/mol
  COCC1=C(F)C1   Ea = 350 ± 2 kJ/mol, reaction energy 96 ± 2 kJ/mol
  C=C1CC1=O.CF   Ea = 350 ± 2 kJ/mol, reaction energy 79 ± 2 kJ/mol

N#C[C@H](S)[C@@](O)(CO)ON
  N#CC(S)C(=O)CO.NO   Ea = 227 ± 3 kJ/mol, reaction energy 71 ± 3 kJ/mol